Ring closure (ring of 4): 12 computed examples (gas phase, electronic energies; closed-shell steps only; machine-learned potential)

barrier, reaction energy in kJ/mol
O=C=C([O-])O[S+]=O → O=C1OS(=O)C1=O: 24 ± 9, -126 ± 9
CC1=NC=C=CPC1OC#N → C[C@@]12N=CC1=CP[C@@H]2OC#N: 131 ± 3, -34 ± 3
C=C/C=C(C=O)/N=C\C → C/C=N\C1(C=O)C=CC1: 134 ± 3, +63 ± 3
C=C(C=S)/C(C)=N/C → CC1=C(C=S)CN1C: 150 ± 2, +27 ± 2
C=C=N/N=C/NC → C=C1N=NC1NC: 159 ± 2, +44 ± 2
C=NC(=C)C(Cl)C(C)=N → CC(=N)C(Cl)C1=NCC1: 160 ± 3, +7 ± 3
C/C=C\C(F)=S → CC1C=C(F)S1: 164 ± 2, +40 ± 2
C=C(C)/N=C(/COC)NO → COCC1(NO)CC(C)=N1: 171 ± 3, +23 ± 3
C=C/C(N)=C/B(N)C(C)N → C[C@@H](N)B(N)[C@H]1CC=C1N: 192 ± 3, +52 ± 3
C=c1cc(O)o/c1=C\O → OC1=CC2=C(O1)C(O)C2: 205 ± 2, +103 ± 2
C=C(/C=C(/C)F)CC → CCC1=CC(C)(F)C1: 219 ± 2, +28 ± 2
C=C1OCN(C)C1=C → CN1COC2=C1CC2: 277 ± 2, +150 ± 2